Easiest calculated reactions found for O=CO, by partner (gas phase, no zero-point energy; reactants and products apart; closed-shell steps only; from a machine-learned potential)

| partner | products | barrier (kcal/mol) | reaction energy (kcal/mol) |
|---|---|---|---|
| formic acid | O=COC(O)O | 14.2 ± 0.2 | 0.4 ± 0.2 |
| hydroxyborane | OBOCO | 17.7 ± 0.3 | -37.4 ± 0.3 |
| 2-methoxybutadiene | C=CC(C)(OC)OC=O | 22.8 ± 0.4 | -11.1 ± 0.4 |
| dimethylamine | CN(C)C(O)O | 29.5 ± 0.4 | -3.2 ± 0.4 |
| cyclopentadiene | O=COC1C=CCC1 | 32.2 ± 0.3 | -12.3 ± 0.3 |
| phenol | O=C1C=CC=CC1C(O)O | 32.2 ± 0.5 | 14.8 ± 0.4 |
| hydroxylamine | ONC(O)O | 33.4 ± 0.3 | -1.8 ± 0.3 |
| hydrazine | NNC=O.O | 35.5 ± 0.4 | -7.2 ± 0.3 |
| furan | O=COC1CC=CO1 | 37.7 ± 0.3 | -1.1 ± 0.3 |
| aniline | N=C1C=CC=CC1C(O)O | 38.7 ± 0.7 | 23.4 ± 0.7 |
| methanethiol | CSC(O)O | 40.3 ± 0.3 | 2.1 ± 0.3 |
| water | OC(O)O | 41.6 ± 0.2 | 1.4 ± 0.2 |
| trimethylphosphine | C.CP(C)OC=O | 65.0 ± 0.5 | -8.8 ± 0.5 |